Calculated barriers (gas phase, no zero-point energy; closed-shell steps only; from a machine-learned potential)

Reactant: C/C=C(/CCl)ON
Product: C=C(ON)C(C)Cl
Barrier: 49 ± 2 kcal/mol

Reactant: C/C=C(/CCl)ON
Product: C=CC(=C)ON.Cl
Barrier: 51 ± 1 kcal/mol

Reactant: C/C=C(/CCl)ON
Product: C=CC(CCl)ON
Barrier: 76 ± 2 kcal/mol